Isomers, calculated energies in kJ/mol (gas phase, electronic energies; best shapes found; ±2 kJ/mol)

| isomer | energy |
|---|---|
| C/C=N/C=N/CCF | 0 |
| C/C=N/C=N\CCF | 4 |
| C/C=N/CN1CC1F | 87 |

| isomer | energy |
|---|---|
| O=C1C=C(C=S)C1 | 0 |
| O=C1[C@H]2[C@H]3S[C@@H]1[C@H]32 | 63 |
| C=C=CSC=C=O | 64 |
| O=C1CC2=CSC12 | 103 |